Computed reactions, easiest found (gas phase, electronic energies; products apart; machine-learned potential)

**O=C=C/C=C\CF**

| product | barrier (kcal/mol) | reaction energy (kcal/mol) | kind |
|---|---|---|---|
| C=C/C=C\C(=O)F | 28 ± 1 | -22 ± 1 | [1,5] shift of a group |
| O=C1C=CC1CF | 30 ± 1 | 2 ± 1 | ring closure (ring of 4) |
| O=C/C=C\C=C\F | 32 ± 1 | -2 ± 1 | [1,5] hydrogen shift |
| C=CC=C=C=O.F | 45 ± 1 | 24 ± 1 | loss of hydrogen fluoride |


**CCO/C(C)=N/C**

| product | barrier (kcal/mol) | reaction energy (kcal/mol) | kind |
|---|---|---|---|
| C=C.CNC(C)=O | 49 ± 1 | 4 ± 1 | loss of ethylene |
| CCN(C)C(C)=O | 55 ± 1 | -16 ± 1 | [1,3] shift of a group |
| C/N=C(\C)O.C=C | 71 ± 1 | 17 ± 1 | loss of ethylene |
| C=C(NC)OCC | 90 ± 1 | 10 ± 1 |  |


**C=N[C@@H](C)C[C@H](C)OC**

| product | barrier (kcal/mol) | reaction energy (kcal/mol) | kind |
|---|---|---|---|
| C/C=N/C.C=C(C)OC | 54 ± 1 | 17 ± 1 |  |
| C=NC(C)CCC.C=O | 91 ± 2 | 12 ± 1 | loss of formaldehyde |
| C.C[C@H]1C[C@H](C)OC=N1 | 106 ± 2 | -16 ± 1 | loss of methane |